Computed reactions, easiest found (electronic energies, gas phase; products apart; from a machine-learned potential, ±0.7 kcal/mol)

# NC1(C(=O)O)CC=C(O)C1

| product | barrier (kcal/mol) | reaction energy (kcal/mol) | kind |
|---|---|---|---|
| N[C@]12CC(=O)[C@H](C1)C2(O)O | 47.3 | +19.2 |  |
| N.O=C(O)C1=CC(O)=CC1 | 61.3 | +7.6 | loss of ammonia |
| NC1CC=C(O)C1.O=C=O | 76.6 | -4.5 | loss of carbon dioxide |
| O=C(O)[C@]12CC[C@](O)(C1)N2 | 78.2 | +11.5 |  |
| NC1=CC=C(O)C1.O=CO | 79.5 | +24.5 | loss of formic acid |
| CC(N)(CC=C=O)C(=O)O | 84.6 | +8.0 |  |
| NC1=CC(O)=CC1.O=CO | 90.5 | +20.0 | loss of formic acid |